[R]COCOC (loss of formaldehyde): computed barriers for 20 substituents R (gas phase, electronic energies; products apart; closed-shell steps only; lowest routes found; from a machine-learned potential)

R = cyano: COCOCC#N → C=O.COCC#N

barrier, reaction energy (kcal/mol)
cyano: 80.3 ± 0.5, +16.9 ± 0.5
chloromethyl: 76.5 ± 0.5, +16.9 ± 0.5
mercapto: 72.7 ± 0.4, +16.9 ± 0.4
fluoro: 82.0 ± 0.4, +16.3 ± 0.4
cyanomethyl: 81.4 ± 0.6, +17.1 ± 0.6
difluoromethyl: 77.4 ± 0.6, +15.7 ± 0.6
dimethylamino: 81.3 ± 0.6, +17.1 ± 0.6
methoxy: 69.6 ± 0.3, +16.6 ± 0.3
aminomethyl: 80.6 ± 0.5, +16.9 ± 0.5
methyl: 77.8 ± 0.2, +17.1 ± 0.2
acetoxy: 81.0 ± 0.4, +16.1 ± 0.4
propynyl: 80.3 ± 0.3, +17.1 ± 0.3
amino: 57.7 ± 0.4, +16.7 ± 0.4
bromo: 81.3 ± 0.4, +14.5 ± 0.4
carbamoyl: 73.3 ± 0.6, +14.4 ± 0.6
trifluoromethoxy: 60.6 ± 0.7, +16.3 ± 0.7
acetyl: 76.9 ± 0.3, +16.4 ± 0.3
ethynyl: 76.6 ± 0.3, +17.1 ± 0.3
dihydroxyboryl: 68.6 ± 0.6, +14.3 ± 0.6
hydroxymethyl: 78.7 ± 0.3, +16.9 ± 0.3